Calculated reaction energies (electronic energies, gas phase; products apart)

reactant: CC([CH:2]=[CH2:1])[C:3]#C[CH2:4]N
product: C[C@@H]1[C@H:2]([CH3:1])[C:3]1=C=[CH:4]N
bonds: broken C4–H5; formed C1–H5, C2–C3
reaction energy: 11.7 ± 0.6 kcal/mol

reactant: C=C[CH:1](C)[C:2]#[C:3]CN
product: C=C[C:1]1(C)[CH:2]=[C:3]1CN
bonds: broken C1–H4; formed C1–C3, C2–H4
reaction energy: 16.6 ± 0.6 kcal/mol

reactant: C[CH:3](C#[C:4]CN)[CH:2]=[CH2:1]
product: C[CH:3]=C=[CH:4]CN.[CH:1]#[CH:2]
bonds: broken C1–H5, C2–C3; formed C4–H5
reaction energy: 38.3 ± 0.6 kcal/mol

reactant: C=CC(C)C#[C:1][CH2:2][NH2:3]
product: C=CC(C)C#[CH:1].[CH2:2]=[NH:3]
bonds: broken C1–C2, N3–H4; formed C1–H4
reaction energy: 24.4 ± 0.6 kcal/mol

reactant: C=CC(C)[C:1]#[C:2]C[NH2:3]
product: C=CC(C)/[CH:1]=[C:2]1\C[NH:3]1
bonds: broken N3–H4; formed C1–H4, C2–N3
reaction energy: 8.8 ± 0.6 kcal/mol

reactant: O=C(/C(C=[NH:2])=[N+](\[O-])Br)[SH:1]
product: O=[N+](Br)/C(=C/[NH2:2])C([O-])=[S:1]
bonds: broken S1–H3; formed N2–H3
reaction energy: 6.3 ± 0.6 kcal/mol

reactant: N=C/[C:2](C(=O)[SH:1])=[N+](/[O-])Br
product: N=C[CH:2](C([O-])=[S:1])[N+](=O)Br
bonds: broken S1–H3; formed C2–H3
reaction energy: 36.4 ± 2.1 kcal/mol